Easiest reactions found, calculated (gas phase, no zero-point energy; from a machine-learned potential)

Reactant: C=C1CCC=C2NN12
Product: C=C1CCC2C(=N)N12
Barrier: 49 ± 9 kJ/mol
Reaction energy: -141 ± 2 kJ/mol

Reactant: C=C1CCC=C2NN12
Product: C=C1CCC=C2[N-][NH+]12
Barrier: 182 ± 3 kJ/mol
Reaction energy: 74 ± 2 kJ/mol

Reactant: C=C1CCC=C2NN12
Product: CC1=[N+]2[N-]C2=CCC1
Barrier: 195 ± 2 kJ/mol
Reaction energy: 50 ± 2 kJ/mol